Calculated start, saddle point and product (electronic energies, gas phase; from a machine-learned potential, ±3 kJ/mol)

CC(=O)CC(O)[N+](=O)[O-] → CC(=O)CC=O.O=NO

Start (Å)
C 0.47 -1.37 0.18
O 0.18 -1.85 -1.08
C -0.49 -0.26 0.57
C -0.40 0.95 -0.33
O 0.56 1.13 -1.04
C -1.55 1.91 -0.26
N 1.91 -0.87 0.22
O 2.25 -0.25 1.20
O 2.63 -1.21 -0.71
H 0.47 -2.15 0.93
H 1.02 -1.95 -1.54
H -0.30 0.05 1.60
H -1.49 -0.68 0.54
H -1.33 2.81 -0.83
H -2.44 1.43 -0.68
H -1.78 2.16 0.78

Saddle point (Å), 103 kJ/mol above the start
C 0.30 -1.48 0.22
O 0.34 -1.89 -0.98
C -0.59 -0.32 0.61
C -0.42 0.92 -0.25
O 0.61 1.14 -0.85
C -1.58 1.88 -0.26
N 2.01 -0.80 0.35
O 2.61 -0.25 1.21
O 2.57 -1.14 -0.75
H 0.43 -2.20 1.03
H 1.66 -1.58 -1.20
H -0.41 -0.03 1.65
H -1.62 -0.67 0.55
H -1.35 2.73 -0.90
H -2.48 1.38 -0.61
H -1.77 2.23 0.75

Product (Å), 14 kJ/mol from the start
C -0.48 -1.67 0.39
O -0.47 -2.06 -0.75
C -0.59 -0.21 0.78
C -0.55 0.68 -0.44
O 0.50 1.19 -0.80
C -1.82 0.87 -1.20
N 2.81 -0.15 1.17
O 3.80 -0.52 1.69
O 3.07 0.66 0.08
H -0.40 -2.37 1.24
H 2.17 0.88 -0.24
H 0.23 0.02 1.45
H -1.53 -0.09 1.33
H -1.64 1.45 -2.10
H -2.23 -0.11 -1.46
H -2.55 1.38 -0.57

Bond lengths, start to saddle to product (Å; atoms in order): C1–N7 1.53, 1.84, 3.71; O2–H11 0.97, 1.37, 3.98; O9–H11 1.96, 1.10, 0.98


N#CCC(=O)CC(O)Cl → Cl.N#CCC(=O)CC=O (loss of hydrogen chloride)

Start (Å)
C -1.01 -0.64 -1.30
O -1.72 -1.83 -1.34
C 0.04 -0.75 -0.22
C 0.89 0.50 -0.20
O 1.53 0.83 -1.17
C 0.87 1.36 1.06
Cl -2.11 0.76 -0.92
C 1.15 0.58 2.26
N 1.36 -0.06 3.19
H -0.57 -0.37 -2.26
H -2.34 -1.80 -2.07
H -0.45 -0.94 0.74
H 0.68 -1.60 -0.46
H 1.60 2.16 0.94
H -0.13 1.80 1.14

Saddle point (Å), 153 kJ/mol above the start
C -0.72 -0.91 -1.27
O -1.79 -1.57 -1.15
C 0.29 -0.95 -0.21
C 0.95 0.44 -0.17
O 1.57 0.83 -1.12
C 0.74 1.29 1.07
Cl -2.51 0.96 -1.70
C 1.01 0.53 2.29
N 1.24 -0.13 3.21
H -0.53 -0.36 -2.19
H -2.46 -0.97 -1.67
H -0.15 -1.26 0.73
H 1.08 -1.65 -0.50
H 1.37 2.16 1.01
H -0.31 1.60 1.07

Product (Å), 33 kJ/mol from the start
C -0.94 -0.56 -1.16
O -2.08 -0.94 -1.07
C 0.05 -0.70 -0.03
C 0.95 0.51 0.07
O 1.38 1.07 -0.91
C 1.28 1.03 1.47
Cl -3.52 0.22 -3.64
C 1.67 -0.05 2.37
N 1.96 -0.95 3.03
H -0.56 -0.07 -2.07
H -3.07 -0.38 -2.58
H -0.47 -0.93 0.90
H 0.70 -1.55 -0.26
H 2.07 1.78 1.39
H 0.38 1.51 1.87

Changing bonds at start, saddle and product (Å; atoms numbered as listed): C1–Cl7 1.82, 2.62, 3.66; O2–H11 0.96, 1.04, 1.90; Cl7–H11 2.81, 1.93, 1.29